Loss of ethylene: 12 computed examples (electronic energies, gas phase; products apart; closed-shell steps only)

(reaction energy, barrier; kJ/mol)
CCNC(=O)NS(C)(=O)=O>>C=C.CS(=O)(=O)NC(=N)O  147 ± 3  271 ± 3
C=C(Cl)C(=C)C(C)CC>>C=C.C=C(Cl)/C(C)=C/C  97 ± 3  237 ± 3
C=CSC(=S)[C@]1([C@@H](C)[SiH3])CN1>>C=C.C[C@H]1[SiH2]SC(=S)[C@@]12CN2  -83 ± 3  264 ± 4
CCNC(=O)NOC(F)(F)F>>C=C.N=C(O)NOC(F)(F)F  155 ± 3  287 ± 3
CCC(=O)N(CC)CO>>C=C.CC/C(O)=N/CO  146 ± 3  297 ± 3
CCNC(=O)NCC>>C=C.CCNC(N)=O  88 ± 2  360 ± 2
CCC(C)N(CC)C(=O)P>>C=C.CCC(C)/N=C(/O)P  135 ± 3  267 ± 3
CCNC(N)=O>>C=C.N=C(N)O  151 ± 2  265 ± 2
C=C(CC)N(CC)SCC>>C=C.C=C(CC)N(S)CC  115 ± 3  244 ± 4
C=CCNC(N)=O>>C=C.C=NC(N)=O  119 ± 2  325 ± 9
C=C(C)C(F)(CC)CO>>C=C.CC(C)=C(F)CO  118 ± 3  268 ± 3
CCNCC(C)(C)F>>C=C.CC(C)(F)CN  83 ± 2  307 ± 2